Isomers, calculated energies in kcal/mol (gas phase, electronic energies; best shapes found; from a machine-learned potential, ±0.6 kcal/mol)

CC1=NO[C@@H](C)[C@H]1[SiH3]  0.0
C/C=C([SiH3])/C(C)=N/O  12.0
C/C=C(\[SiH3])C(C)N=O  30.4
C=C[C@@]1([SiH3])[C@@H](C)N1O  36.8